Isomers, calculated energies in kcal/mol (electronic energies, gas phase; best shapes found; from a machine-learned potential, ±0.6 kcal/mol)

isomer,energy
C[C@H]1C[C@H]2C[C@@H]1NCO2,0.0
C=N[C@H]1C[C@@H](O)C[C@@H]1C,5.7
C=N[C@@H](C)[C@@H](C)CC=O,13.9
C=CCC(O)C/C=N/C,19.5
C/C=C\C(O)C/C=N\C,26.4